Isomers by computed energy, kJ/mol (electronic energies, gas phase; best shapes found; from a machine-learned potential, ±3 kJ/mol)

CC#C/C=C\C(=N)OC < CC#CC=C=C(N)OC < COC(C)=C=CC#CN
0, 124, 143

CCC(=O)N(C)CSC < CSCN(C)/C=C/CO < CSCN(C)C1CCO1
0, 134, 163